Calculated reaction energies (electronic energies, gas phase; reactants and products apart; closed-shell steps only; machine-learned potential)

C/[C:1](CO)=N/N=[O:2]>>C[C:1]1(CO)N=N[O:2]1
formed C1–O2
energy change -24 ± 2 kJ/mol

C/C(C[OH:1])=N/[N:2]=[O:3]>>CC1=N[N:2]([OH:3])[O:1]C1
broken O1–H4; formed O1–N2, O3–H4
energy change +68 ± 2 kJ/mol

C/C(C[OH:1])=[N:2]/[N:3]=O>>CC(C[O:1][N:3]=O)=[NH:2]
broken O1–H4, N2–N3; formed O1–N3, N2–H4
energy change -9 ± 2 kJ/mol

---

C=C[NH:1][N:2](N=C=C=O)[F:3]>>C=C/[N:1]=[N:2]/N=C=C=O.[FH:3]
broken N1–H4, N2–F3; formed F3–H4
energy change -124 ± 3 kJ/mol

O=C=[C:4]=N[N:3](F)[NH:2]C=[CH2:1]>>O=C=[C:4](/N=[N:3]/F)[CH2:1]C=[NH:2]
broken N2–N3; formed C1–C4
energy change -232 ± 3 kJ/mol

O=[C:4]=C=N[N:3](F)[NH:2]C=[CH2:1]>>[O-][C:4](=C=[N+]=[N:3]F)[CH2:1]C=[NH:2]
broken N2–N3; formed C1–C4
energy change -108 ± 3 kJ/mol

---

N[C:2](NO)([BH2:1])[CH3:3]>>N/[C:2](=[NH+]\O)[BH2-:1][CH3:3]
broken C2–C3; formed B1–C3
energy change -77 ± 2 kJ/mol

N[C:2](NO)([BH2:1])[CH3:3]>>N/[C:2](=[NH+]\O)[CH2:3][BH3-:1]
broken B1–C2, C3–H4; formed B1–C3, B1–H4
energy change +1 ± 2 kJ/mol

---

C/C=C1/CCN[C:1]1([OH:2])[OH:3]>>C/C=C1/CCN[C:1]1=[O:2].[OH2:3]
broken C1–O3, O2–H4; formed O3–H4
energy change -37 ± 3 kJ/mol

C/C=C1/CC[NH:1][C:2]1(O)[OH:3]>>C/C=C(/CC[NH2:1])[C:2](O)=[O:3]
broken N1–C2, O3–H4; formed N1–H4
energy change -36 ± 3 kJ/mol

C/[CH:1]=[C:2]1/CCNC1(O)[OH:3]>>C[CH2:1][C@@:2]12CCN[C@]1(O)[O:3]2
broken O3–H4; formed C1–H4, C2–O3
energy change +43 ± 3 kJ/mol

C/[CH:1]=C1\C(O)(O)[NH:4][CH2:3][CH2:2]1>>C[CH2:1]C(C(O)(O)[N:4]=[CH2:3])=[CH2:2]
broken C2–C3, N4–H5; formed C1–H5
energy change +69 ± 3 kJ/mol

---

C[CH:1]1[C@@H](O)C[C@@H:2]1[OH:3]>>C[C:1]1=[CH:2]CC1O.[OH2:3]
broken C1–H4, C2–O3; formed O3–H4
energy change +62 ± 1 kJ/mol

CC1[C@@H](O)[CH2:3][C@@H:1]1[OH:2]>>C[C@H]1[C@@H](O)[CH:3]=[CH:1]1.[OH2:2]
broken C1–O2, C3–H4; formed O2–H4
energy change +75 ± 1 kJ/mol

CC1[C@@H](O)[CH2:1][C@@H:2]1[OH:3]>>C[C@H]([C@@H](O)[CH3:1])[CH:2]=[O:3]
broken C1–C2, O3–H4; formed C1–H4
energy change -66 ± 1 kJ/mol

C[CH:1]1[C@@H](O)C[C@@H:2]1[OH:3]>>C[CH2:1]C(O)C[CH:2]=[O:3]
broken C1–C2, O3–H4; formed C1–H4
energy change -64 ± 1 kJ/mol

C[CH:1]1[C@@H:2]([OH:3])C[C@@H:4]1O>>C[C@@H:1]([C@H:2]1C[C@@H:4]1O)[OH:3]
broken C1–C4, C2–O3; formed C1–O3, C2–C4
energy change +19 ± 1 kJ/mol

CC1[C@@H](O)C[C@@H:1]1[OH:2]>>C[C@H]1[C@@H](O)C[C:1]1=[O:2].[H:3][H:4]
broken C1–H3, O2–H4; formed H3–H4
energy change +89 ± 1 kJ/mol

---

C=C=CC(C)[SH:1].Cc1con(C)[c:2]1=[O:3]>>C=C=C[C@@H](C)[S:1][C@@:2]1([OH:3])C(C)=CON1C
broken S1–H4; formed S1–C2, H4–O3
energy change +36 ± 4 kJ/mol

C=[C:1]=[CH:2]C(C)S.Cn1o[cH:4]c([CH3:3])c1=O>>C=[CH:1][C@@H:2]([C@@H](C)S)[C@H:4]1ON(C)C(=O)C1=[CH2:3]
broken C3–H5; formed C1–H5, C2–C4
energy change -96 ± 4 kJ/mol

---

C(#[CH:1])[O:2][PH:3][OH:4]>>C(=[CH2:1])=[O:2].[PH:3]=[O:4]
broken O2–P3, O4–H5; formed C1–H5
energy change +23 ± 1 kJ/mol

O[PH:3][O:2]C#[CH:1]>>O[PH:3][CH:1]=C=[O:2]
broken O2–P3; formed C1–P3
energy change -110 ± 2 kJ/mol

C#CO[PH:1][OH:2]>>C#CO[P:1]=[O:2].[H:3][H:4]
broken P1–H3, O2–H4; formed H3–H4
energy change +65 ± 1 kJ/mol

C#[C:1][O:2][PH:3]O>>C#[CH:1].O[P:3]=[O:2]
broken C1–O2, P3–H4; formed C1–H4
energy change -79 ± 1 kJ/mol

---

C/C(=C(\F)[S:2]/[C:1](C)=C/Cl)[OH:3]>>C/[CH:1]=C\Cl.CC(C(F)=[S:2])=[O:3]
broken C1–S2, O3–H4; formed C1–H4
energy change +55 ± 3 kJ/mol